Calculated start, saddle point and product (gas phase, electronic energies; ±0.6 kcal/mol)

CC#CCC(N)(O)CC#N → C=C=N.CC#CCC(N)=O

Start (Å)
C -1.000 0.353 -0.954
O -1.700 1.163 -1.870
N -1.153 -0.989 -1.440
C 0.491 0.712 -0.965
C -1.603 0.537 0.462
C -1.568 1.936 0.876
N -1.516 3.068 1.112
C 1.286 -0.145 -0.088
C 1.909 -0.879 0.638
C 2.697 -1.754 1.503
H -1.698 2.069 -1.548
H -2.125 -1.270 -1.424
H -0.605 -1.636 -0.889
H 0.607 1.757 -0.668
H 0.826 0.615 -1.997
H -1.047 -0.068 1.178
H -2.639 0.200 0.441
H 2.110 -2.090 2.356
H 3.572 -1.228 1.882
H 3.036 -2.631 0.956

Saddle point (Å), 42.8 kcal/mol above the start
C -0.876 0.550 -1.157
O -1.580 1.502 -1.647
N -1.297 -0.712 -1.381
C 0.611 0.758 -0.973
C -1.231 0.866 1.298
C -1.685 2.088 0.912
N -2.028 3.025 0.267
C 1.274 -0.335 -0.273
C 1.783 -1.264 0.306
C 2.418 -2.365 1.023
H -1.765 2.341 -0.917
H -2.284 -0.831 -1.530
H -0.802 -1.448 -0.910
H 0.759 1.709 -0.464
H 1.024 0.863 -1.981
H -0.239 0.792 1.719
H -1.960 0.136 1.623
H 1.772 -2.726 1.823
H 3.356 -2.038 1.468
H 2.630 -3.194 0.353

Product (Å), 16.5 kcal/mol from the start
C -0.841 0.465 -1.592
O -1.528 1.407 -1.951
N -1.273 -0.811 -1.608
C 0.601 0.685 -1.150
C -1.186 1.207 2.091
C -1.569 2.123 1.230
N -1.921 3.029 0.491
C 1.230 -0.442 -0.472
C 1.720 -1.394 0.086
C 2.338 -2.525 0.772
H -1.944 2.766 -0.498
H -2.233 -0.979 -1.840
H -0.720 -1.534 -1.184
H 0.597 1.568 -0.514
H 1.159 0.949 -2.050
H -0.141 1.105 2.338
H -1.914 0.560 2.552
H 1.689 -2.897 1.563
H 3.283 -2.227 1.221
H 2.534 -3.339 0.077

Changing bonds at start, saddle and product (Å; atoms numbered as listed): C1-C5 1.55, 2.50, 3.77; O2-H11 0.96, 1.13, 2.03; N7-H11 2.85, 1.39, 1.02


NCN1CNCOC1=O → C=N.OC1=NCNCO1

Start (Å)
N -1.072 1.326 -2.019
C -1.343 0.143 -1.245
N -0.451 -0.117 -0.113
C 0.615 -1.103 -0.266
N 1.240 -1.406 0.992
C 1.548 -0.187 1.661
O 0.392 0.629 1.921
C -0.519 0.765 0.926
O -1.364 1.626 1.001
H -0.136 1.319 -2.399
H -1.173 2.141 -1.429
H -2.355 0.218 -0.859
H -1.280 -0.732 -1.892
H 1.383 -0.731 -0.951
H 0.189 -2.009 -0.693
H 0.628 -1.973 1.565
H 2.242 0.386 1.045
H 1.985 -0.374 2.636

Saddle point (Å), 40.3 kcal/mol above the start
N -1.470 1.664 -1.791
C -1.431 0.356 -1.826
N -0.209 -0.172 -0.258
C 0.638 -1.341 -0.098
N 1.103 -1.536 1.261
C 1.564 -0.290 1.771
O 0.562 0.746 1.747
C -0.216 0.764 0.645
O -0.978 1.794 0.591
H -0.752 2.091 -2.362
H -1.369 1.901 -0.528
H -2.224 -0.180 -1.329
H -0.902 -0.183 -2.604
H 1.512 -1.256 -0.748
H 0.080 -2.224 -0.407
H 0.351 -1.887 1.841
H 2.408 0.048 1.167
H 1.861 -0.372 2.811

Product (Å), 22.1 kcal/mol from the start
N -1.585 1.757 -2.137
C -1.556 0.661 -2.782
N 0.143 -0.314 -0.159
C 0.726 -1.557 0.321
N 0.927 -1.628 1.760
C 1.493 -0.403 2.205
O 0.687 0.747 1.869
C 0.152 0.683 0.635
O -0.400 1.847 0.348
H -2.046 2.498 -2.658
H -0.825 1.793 -0.544
H -1.077 -0.187 -2.306
H -1.982 0.547 -3.777
H 1.691 -1.706 -0.166
H 0.080 -2.382 0.026
H 0.045 -1.788 2.228
H 2.469 -0.272 1.737
H 1.587 -0.373 3.284

Bond lengths, start to saddle to product (Å; atoms in order): N1-H11 1.01, 1.29, 1.76; C2-N3 1.46, 2.06, 3.27; O9-H11 2.49, 1.19, 0.99


CCS/C=C(/C)C(O)P → C=C.C[C@H](C=S)[C@@H](O)P (loss of ethylene)

Start (Å)
C -0.236 0.050 -2.733
C -1.256 -0.978 -2.279
S -0.849 -1.755 -0.695
C -1.086 -0.372 0.364
C -0.242 0.061 1.309
C -0.624 1.214 2.192
C 1.141 -0.489 1.558
O 1.295 -1.889 1.460
P 2.334 0.345 0.362
H 0.746 -0.406 -2.847
H -0.148 0.854 -2.004
H -0.535 0.484 -3.687
H -2.251 -0.541 -2.187
H -1.326 -1.806 -2.983
H -2.046 0.120 0.250
H -0.753 0.879 3.222
H 0.161 1.973 2.197
H -1.550 1.680 1.862
H 1.426 -0.240 2.579
H 1.073 -2.148 0.557
H 2.069 1.677 0.756
H 3.485 0.242 1.174

Saddle point (Å), 50.3 kcal/mol above the start
C -0.080 -0.110 -2.021
C -0.798 -1.293 -2.189
S -1.660 -2.037 -0.063
C -1.569 -0.527 0.625
C -0.373 0.233 0.672
C -0.519 1.665 1.149
C 0.967 -0.391 1.079
O 1.297 -1.603 0.434
P 2.416 0.716 0.643
H 1.000 -0.154 -2.034
H -0.234 0.221 -0.650
H -0.524 0.814 -2.374
H -1.796 -1.267 -2.600
H -0.267 -2.227 -2.279
H -2.497 0.032 0.727
H -0.304 1.736 2.217
H 0.170 2.329 0.629
H -1.529 2.030 0.980
H 0.925 -0.532 2.165
H 0.474 -2.110 0.325
H 2.355 1.569 1.769
H 3.373 -0.138 1.225

Product (Å), 24.1 kcal/mol from the start
C 0.227 0.014 -3.004
C -0.801 -0.826 -2.892
S -1.626 -2.202 1.286
C -1.585 -0.644 0.849
C -0.393 0.261 0.750
C -0.618 1.437 1.707
C 0.936 -0.443 1.002
O 1.185 -1.457 0.038
P 2.385 0.717 0.787
H 1.079 -0.062 -2.343
H -0.388 0.643 -0.277
H 0.243 0.787 -3.759
H -1.656 -0.766 -3.552
H -0.807 -1.601 -2.140
H -2.529 -0.148 0.618
H -0.556 1.104 2.744
H 0.128 2.213 1.548
H -1.601 1.882 1.552
H 0.933 -0.867 2.010
H 0.592 -2.186 0.256
H 2.321 1.330 2.059
H 3.354 -0.226 1.187

Bond lengths, start to saddle to product (Å; atoms in order): C1-H11 1.09, 1.42, 2.87; C2-S3 1.81, 2.41, 4.48; C5-H11 3.41, 1.33, 1.10